Computed reactions, easiest found (gas phase, electronic energies; reactants and products apart; ±3 kJ/mol)

NCC1=C(O)CCCO1
→ C=C1OCCCC1=O.N: energy change 32 kJ/mol   activation energy 137 kJ/mol  (loss of ammonia)
→ C=C.C=C(O)C(=O)CN: energy change 108 kJ/mol   activation energy 214 kJ/mol  (retro-[4+2] cycloaddition)
→ C=CC/C(O)=C(\O)CN: energy change 53 kJ/mol   activation energy 358 kJ/mol
→ CCCOC(=C=O)CN: energy change 118 kJ/mol   activation energy 416 kJ/mol
→ C=N.OC1=COCCC1: energy change 122 kJ/mol   activation energy 457 kJ/mol

---

CC(C)COC(N)F
→ CC(C)COC=N.F: energy change 45 kJ/mol   activation energy 152 kJ/mol  (loss of hydrogen fluoride)
→ CC(C)CO.N=CF: energy change 86 kJ/mol   activation energy 256 kJ/mol
→ CC(C)CN.O=CF: energy change 37 kJ/mol   activation energy 288 kJ/mol
→ CC(C)C.NC(=O)F: energy change -57 kJ/mol   activation energy 398 kJ/mol

---

N=C=C(O)CS.NC1(N)C=CC1
→ N#CC(O)(CS)C1CC(N)(N)C1: energy change -261 kJ/mol   activation energy 66 kJ/mol  (addition)